Calculated relative energies of isomers, kcal/mol (electronic energies, gas phase; best shapes found; machine-learned potential, ±0.7 kcal/mol)

CC1=C(Cl)C(C)SCC1 < CC1=C(Cl)CCSCC1 < CC/C(C)=C(/Cl)C(C)=S < C/C=C(\Cl)C1(C)CCS1 < C=C(CCS)/C(Cl)=C/C
0.0, 5.0, 16.5, 16.7, 19.1

---

O[C@H]1CCP2SCOC[C@H]12 < O=CCCP1CCOCS1 < O/C=C/CP1CCOCS1 < OC[C@H]1CP2SCOC[C@@H]12 < C=CP(C/C=C/O)SCO
0.0, 8.3, 14.9, 16.7, 25.7